Lowest calculated barriers found (electronic energies, gas phase; reactants and products apart)

reactant: CC1=NN(CO)C1
product: C=C(C)/N=N/CO
reaction energy: -26 ± 2 kJ/mol
barrier: 157 ± 2 kJ/mol

reactant: CC1=NN(CO)C1
product: C=NCO.CC#N
reaction energy: -66 ± 2 kJ/mol
barrier: 173 ± 9 kJ/mol

reactant: CC1=NN(CO)C1
product: C=C(C)/N=N\CO
reaction energy: 32 ± 2 kJ/mol
barrier: 206 ± 2 kJ/mol

reactant: CC1=NN(CO)C1
product: C=O.CC1CN=N1
reaction energy: 103 ± 2 kJ/mol
barrier: 224 ± 2 kJ/mol

* * *

reactant: C/C=C(\C)N(/C=C/OC)SC
product: C/C=C(C)/N=C/COC.C=S
reaction energy: 56 ± 3 kJ/mol
barrier: 163 ± 3 kJ/mol

reactant: C/C=C(\C)N(/C=C/OC)SC
product: C/[C-]=C(\C)[NH+](/C=C/OC)SC
reaction energy: 290 ± 3 kJ/mol
barrier: 297 ± 3 kJ/mol

* * *

reactant: CO[C@@H](C)[Si@](C)(O)S
product: C.COC(C)[Si](O)=S
reaction energy: 87 ± 2 kJ/mol
barrier: 224 ± 2 kJ/mol

reactant: CO[C@@H](C)[Si@](C)(O)S
product: C=C[Si](C)(O)S.CO
reaction energy: 58 ± 2 kJ/mol
barrier: 265 ± 2 kJ/mol

reactant: CO[C@@H](C)[Si@](C)(O)S
product: C.COC(C)[Si](=O)S
reaction energy: 161 ± 2 kJ/mol
barrier: 275 ± 2 kJ/mol

reactant: CO[C@@H](C)[Si@](C)(O)S
product: C=[Si](S)C(C)OC.O
reaction energy: 332 ± 2 kJ/mol
barrier: 323 ± 2 kJ/mol

reactant: CO[C@@H](C)[Si@](C)(O)S
product: CO[Si@](C)(S)[C@H](C)O
reaction energy: 13 ± 2 kJ/mol
barrier: 353 ± 2 kJ/mol

* * *

reactant: C1C2OP12.CSC#CBr
product: C[S+]=C=C(Br)CC1O[P-]1
reaction energy: -57 ± 9 kJ/mol
barrier: 128 ± 9 kJ/mol

* * *

reactant: C[C@@](F)(NNBr)[C@@]1(O)C[SiH2]1
product: Br.C[C@@](F)(N=N)[C@@]1(O)C[SiH2]1
reaction energy: 24 ± 3 kJ/mol
barrier: 68 ± 3 kJ/mol

reactant: C[C@@](F)(NNBr)[C@@]1(O)C[SiH2]1
product: C[SiH2]C(=O)C(C)(F)NNBr
reaction energy: -86 ± 3 kJ/mol
barrier: 312 ± 3 kJ/mol

* * *

reactant: C/C(O)=C\Br.CPC1C=C1C
product: CP[C@@H]1[C@H](C)[C@H]1[C@@H](Br)C(C)=O
reaction energy: -256 ± 3 kJ/mol
barrier: 69 ± 3 kJ/mol

reactant: C/C(O)=C\Br.CPC1C=C1C
product: CP[C@@H]1C[C@@]1(C)O/C(C)=C/Br
reaction energy: -170 ± 3 kJ/mol
barrier: 171 ± 3 kJ/mol

reactant: C/C(O)=C\Br.CPC1C=C1C
product: CP[C@@H]1C(C)=C1[C@@](C)(O)CBr
reaction energy: -118 ± 3 kJ/mol
barrier: 298 ± 3 kJ/mol